Loss of hydrogen bromide: 15 computed examples (electronic energies, gas phase; products apart; closed-shell steps only; from a machine-learned potential)

(reaction energy, barrier; kcal/mol)
NC(Br)CCS>>Br.N/C=C/CS  21.4 ± 0.4  28.3 ± 0.4
CC(=O)CCCC(Br)OC(C)=O>>Br.CC(=O)CC/C=C\OC(C)=O  20.2 ± 0.8  43.0 ± 0.9
C=CC(Br)CCC(N)=O>>Br.C=C/C=C/CC(N)=O  19.3 ± 0.7  47.8 ± 0.6
CCC(Br)CC(C)=O>>Br.CC/C=C/C(C)=O  19.6 ± 0.6  50.5 ± 0.6
N#CCCCC(Br)OC(F)(F)F>>Br.N#CCC/C=C/OC(F)(F)F  20.3 ± 0.8  52.8 ± 0.8
C#CCC(Br)CC>>Br.C#CC/C=C\C  23.4 ± 0.5  56.5 ± 0.5
CC#CCCC(Br)C(C)=O>>Br.CC#CC/C=C/C(C)=O  18.9 ± 0.7  57.4 ± 0.7
[SiH3]CCCBr>>Br.C=CC[SiH3]  20.4 ± 0.4  57.9 ± 0.4
COC(=O)CCC(Br)C=O>>Br.COC(=O)C/C=C/C=O  18.0 ± 0.7  58.9 ± 0.7
CCC(Br)COCO>>Br.C/C=C\COCO  22.4 ± 0.6  59.3 ± 0.6
COC(=O)CCC(Br)C(=O)O>>Br.COC(=O)C/C=C/C(=O)O  18.1 ± 0.8  61.2 ± 0.8
FC(F)(F)OCCC(Br)CCl>>Br.FC(F)(F)OCC/C=C/Cl  22.2 ± 0.8  63.0 ± 0.8
CCC(Cl)Br>>Br.ClC1CC1  27.4 ± 0.4  68.8 ± 0.4
CP(C)CCC(Br)CN>>Br.CP(C)CC/C=C/N  19.0 ± 0.7  71.5 ± 2.2
CCCCCBr>>Br.CCC1CC1  27.0 ± 0.5  88.7 ± 2.0